Calculated reactions, lowest barriers found (gas phase, no zero-point energy; products apart; closed-shell steps only; ±0.6 kcal/mol)

Reactant: C/C(=C/O)[C@H](N)[C@@](C)(Cl)Br
Product: C/C(C=O)=C/C(C)(Cl)Br.N
Barrier: 35 kcal/mol
Reaction energy: 14 kcal/mol

Reactant: C/C(=C/O)[C@H](N)[C@@](C)(Cl)Br
Product: Br.C=C(Cl)C(N)/C(C)=C\O
Barrier: 50 kcal/mol
Reaction energy: 21 kcal/mol

Reactant: C/C(=C/O)[C@H](N)[C@@](C)(Cl)Br
Product: C/C(C=O)=C\N.CC(Cl)Br
Barrier: 52 kcal/mol
Reaction energy: 9 kcal/mol

Reactant: C/C(=C/O)[C@H](N)[C@@](C)(Cl)Br
Product: C/C(C=O)=C/N.CC(Cl)Br
Barrier: 56 kcal/mol
Reaction energy: 8 kcal/mol

Reactant: C/C(=C/O)[C@H](N)[C@@](C)(Cl)Br
Product: C/C(=C\N)CO.C=C(Cl)Br
Barrier: 66 kcal/mol
Reaction energy: 34 kcal/mol

Reactant: C/C(=C/O)[C@H](N)[C@@](C)(Cl)Br
Product: C[C@H](C=O)[C@H](N)[C@@](C)(Cl)Br
Barrier: 70 kcal/mol
Reaction energy: -2 kcal/mol

Reactant: C/C(=C/O)[C@H](N)[C@@](C)(Cl)Br
Product: C[C@@H](C=O)[C@H](N)[C@@](C)(Cl)Br
Barrier: 74 kcal/mol
Reaction energy: 0 kcal/mol

Reactant: NCC(Br)CCCO
Product: Br.N/C=C/CCCO
Barrier: 52 kcal/mol
Reaction energy: 19 kcal/mol

Reactant: NCC(Br)CCCO
Product: Br.N/C=C\CCCO
Barrier: 54 kcal/mol
Reaction energy: 18 kcal/mol

Reactant: NCC(Br)CCCO
Product: [NH3+]C[C-](Br)CCCO
Barrier: 66 kcal/mol
Reaction energy: 63 kcal/mol

Reactant: NCC(Br)CCCO
Product: C=CCC(Br)CN.O
Barrier: 72 kcal/mol
Reaction energy: 12 kcal/mol

Reactant: NCC(Br)CCCO
Product: C=O.CCC(Br)CN
Barrier: 91 kcal/mol
Reaction energy: 18 kcal/mol

Reactant: NCC(Br)CCCO
Product: C=N.OCCCCBr
Barrier: 106 kcal/mol
Reaction energy: 24 kcal/mol

Reactant: [N-]=[N+]=NC(=O)/C=C/Br
Product: N#N.O=C=N/C=C/Br
Barrier: 32 kcal/mol
Reaction energy: -53 kcal/mol

Reactant: [N-]=[N+]=NC(=O)/C=C/Br
Product: [N-]=[N+]=NC(Br)C=C=O
Barrier: 46 kcal/mol
Reaction energy: 17 kcal/mol

Reactant: C=CCCCCN
Product: C1CCCNCC1
Barrier: 59 kcal/mol
Reaction energy: -10 kcal/mol

Reactant: C=CCCCCN
Product: C=CC.C=CCN
Barrier: 59 kcal/mol
Reaction energy: 23 kcal/mol

Reactant: C=CCCCCN
Product: C=CCCC=C.N
Barrier: 74 kcal/mol
Reaction energy: 14 kcal/mol

Reactant: C=CCCCCN
Product: NCC1CCCC1
Barrier: 86 kcal/mol
Reaction energy: -16 kcal/mol

Reactant: C=CCCCCN
Product: C[C@H]1CCC[C@H]1N
Barrier: 91 kcal/mol
Reaction energy: -19 kcal/mol

Reactant: C=CCCCCN
Product: C[C@H]1CC[C@@H]1CN
Barrier: 101 kcal/mol
Reaction energy: 1 kcal/mol

Reactant: C=CCCCCN
Product: C=CCCC.C=N
Barrier: 106 kcal/mol
Reaction energy: 21 kcal/mol